Calculated reactions, lowest barriers found (gas phase, electronic energies; reactants and products apart; closed-shell steps only; from a machine-learned potential, ±4 kJ/mol)

CC(CO)NS.O=C1C2=C1C2Br
→ CC(CO)N[SH+]C12C([O-])=C1C2Br: barrier 19 kJ/mol, reaction energy -23 kJ/mol

* * *

OC(F)CCBr.OCC(F)(Cl)Cl
→ F.OCC(Cl)(Cl)OC(F)CCBr: barrier 280 kJ/mol, reaction energy -16 kJ/mol